[R]c1ccc[nH]1 with methylborane (addition): calculated barriers against R (gas phase, electronic energies; relative to separate molecules; lowest routes found; from a machine-learned potential, ±3 kJ/mol)

R = chloromethyl: BC.ClCc1ccc[nH]1 → CB[C@H]1C=C[C@H](CCl)N1

| R | barrier (kJ/mol) | reaction energy (kJ/mol) |
|---|---|---|
| chloromethyl | 123 | -14 |
| oxiranyl | 123 | -10 |
| H | 124 | -12 |
| methylsulfinyl | 145 | -27 |
| cyano | 151 | 0 |
| dihydroxyboryl | 155 | 23 |